Computed reactant, transition state and product (electronic energies, gas phase; ±0.6 kcal/mol)

CCOC(CC)(CO)CS → CC/C(=C\O)CS.CCO (loss of ethanol)

Start (Å)
C 1.45 2.42 1.42
C 0.25 1.70 0.84
O 0.71 0.47 0.30
C -0.28 -0.52 -0.01
C 0.48 -1.59 -0.78
C 1.04 -1.13 -2.12
C -0.82 -1.09 1.31
O 0.24 -1.45 2.17
C -1.40 0.11 -0.84
S -2.55 -1.17 -1.44
H 1.15 3.39 1.82
H 2.20 2.59 0.64
H 1.90 1.84 2.21
H -0.50 1.53 1.62
H -0.21 2.31 0.06
H 1.28 -1.94 -0.14
H -0.19 -2.45 -0.93
H 1.65 -1.91 -2.56
H 1.66 -0.24 -1.99
H 0.24 -0.90 -2.83
H -1.41 -1.98 1.11
H -1.48 -0.36 1.79
H 0.92 -0.79 2.04
H -0.97 0.65 -1.68
H -1.97 0.81 -0.23
H -3.53 -0.33 -1.79

Saddle point (Å), 69.7 kcal/mol above the start
C 1.25 2.91 1.20
C 0.21 2.00 0.58
O 0.57 0.64 0.72
C -0.44 -1.02 0.06
C 0.62 -1.61 -0.81
C 0.96 -0.80 -2.05
C -0.56 -1.42 1.41
O 0.23 -2.50 1.83
C -1.60 -0.30 -0.55
S -2.68 -1.56 -1.32
H 0.95 3.96 1.10
H 2.21 2.77 0.71
H 1.36 2.68 2.26
H -0.77 2.19 1.03
H 0.12 2.22 -0.49
H 1.50 -1.77 -0.20
H 0.26 -2.61 -1.09
H 1.77 -1.28 -2.60
H 1.27 0.20 -1.77
H 0.11 -0.73 -2.73
H -1.56 -1.41 1.83
H 0.01 -0.23 1.56
H 0.69 -2.25 2.63
H -1.26 0.39 -1.31
H -2.15 0.24 0.22
H -3.24 -0.73 -2.21

Product (Å), +8.6 kcal/mol from the start
C 1.85 2.99 1.42
C 1.07 1.70 1.33
O 1.99 0.62 1.40
C -1.04 -1.18 -0.33
C 0.09 -1.70 -1.18
C 0.89 -0.58 -1.85
C -1.01 -1.17 1.00
O 0.09 -1.60 1.70
C -2.26 -0.64 -1.02
S -3.23 -2.04 -1.70
H 1.19 3.85 1.34
H 2.59 3.03 0.63
H 2.38 3.04 2.38
H 0.34 1.64 2.15
H 0.51 1.67 0.39
H 0.75 -2.30 -0.56
H -0.33 -2.35 -1.94
H 1.66 -1.00 -2.50
H 1.38 0.05 -1.11
H 0.25 0.05 -2.47
H -1.83 -0.80 1.60
H 1.48 -0.20 1.47
H -0.14 -1.73 2.62
H -1.98 0.01 -1.84
H -2.88 -0.08 -0.32
H -3.94 -1.33 -2.58

Changing bonds at start, saddle and product (Å; atoms numbered as listed): O3–C4 1.44, 2.06, 3.92; C7–H22 1.10, 1.32, 2.72; O3–H22 2.77, 1.34, 0.96


C/C=C\OC(O)PC → CCC=O.CPC=O

Start (Å)
C -2.33 2.01 0.24
C -0.86 2.28 0.34
C 0.09 1.35 0.25
O -0.19 0.03 0.00
C 0.71 -0.87 0.63
O 0.44 -1.01 1.99
P 0.42 -2.52 -0.17
C 1.14 -2.13 -1.82
H -2.74 2.43 -0.67
H -2.52 0.94 0.25
H -2.86 2.46 1.08
H -0.52 3.30 0.47
H 1.15 1.59 0.33
H 1.73 -0.50 0.47
H 0.67 -0.19 2.44
H 1.58 -3.10 0.41
H 2.11 -1.64 -1.76
H 1.24 -3.05 -2.39
H 0.45 -1.48 -2.34

Saddle point (Å), 31.9 kcal/mol above the start
C -2.04 1.20 0.64
C -0.75 1.98 0.64
C 0.26 1.77 -0.30
O 0.45 0.64 -0.87
C 0.91 -0.56 0.55
O 0.52 -0.02 1.64
P -0.03 -1.99 -0.14
C 1.01 -2.29 -1.63
H -2.82 1.78 0.16
H -1.93 0.26 0.12
H -2.37 0.98 1.66
H -0.76 2.96 1.09
H 1.04 2.53 -0.40
H 1.97 -0.47 0.29
H 0.04 1.07 1.38
H 0.61 -2.92 0.72
H 2.07 -2.24 -1.42
H 0.77 -3.28 -2.02
H 0.75 -1.55 -2.37

Product (Å), -3.6 kcal/mol from the start
C -2.01 1.21 0.70
C -0.80 2.12 0.76
C 0.18 1.92 -0.35
O 0.15 1.00 -1.14
C 1.14 -0.95 0.75
O 0.94 -0.57 1.88
P 0.05 -2.17 -0.13
C 1.05 -2.38 -1.65
H -2.56 1.36 -0.22
H -1.71 0.16 0.75
H -2.67 1.41 1.54
H -1.08 3.18 0.76
H 0.99 2.67 -0.42
H 1.99 -0.55 0.16
H -0.23 1.97 1.69
H 0.55 -3.26 0.62
H 2.11 -2.51 -1.45
H 0.69 -3.24 -2.21
H 0.91 -1.49 -2.27

Changing bonds at start, saddle and product (Å; atoms numbered as listed): O4–C5 1.41, 1.92, 2.89; O6–H15 0.96, 1.22, 2.81; C2–H15 3.58, 1.41, 1.10